Calculated reaction path (electronic energies, gas phase; ±0.5 kcal/mol)

CC(CN)C(=O)C(C)(C)Cl → C/C=C(\O)C(C)(C)Cl.C=N

24
reactant, positions in Å
C 2.35 0.18 -0.56
C 0.83 0.32 -0.66
C 0.27 -0.37 -1.93
N 0.61 -1.76 -2.13
C 0.17 -0.29 0.56
O 0.40 -1.44 0.89
C -0.84 0.54 1.35
C -1.98 1.01 0.46
C -1.35 -0.20 2.57
Cl 0.08 2.00 1.91
H 2.63 -0.86 -0.41
H 2.82 0.54 -1.48
H 2.73 0.76 0.27
H 0.57 1.37 -0.71
H 0.64 0.20 -2.79
H -0.81 -0.27 -1.94
H 0.40 -2.30 -1.30
H 1.60 -1.87 -2.29
H -1.63 1.58 -0.39
H -2.54 0.14 0.10
H -2.66 1.64 1.04
H -2.02 0.44 3.13
H -1.89 -1.09 2.25
H -0.52 -0.51 3.20

24
transition state, 45.1 kcal/mol above the reactant
C 2.56 -0.07 -0.54
C 1.26 0.58 -0.17
C 0.14 -0.20 -2.10
N 0.23 -1.50 -1.93
C 0.27 -0.10 0.51
O 0.18 -1.40 0.48
C -0.90 0.58 1.22
C -2.12 0.70 0.32
C -1.25 -0.19 2.49
Cl -0.45 2.26 1.73
H 2.52 -1.14 -0.36
H 2.84 0.11 -1.57
H 3.36 0.34 0.08
H 1.22 1.66 -0.15
H 0.85 0.35 -2.71
H -0.80 0.28 -1.87
H 0.08 -1.70 -0.73
H 1.13 -1.86 -2.23
H -1.94 1.40 -0.49
H -2.37 -0.28 -0.09
H -2.97 1.07 0.89
H -2.05 0.32 3.02
H -1.58 -1.19 2.21
H -0.38 -0.28 3.14

24
product, 25.0 kcal/mol relative to the reactant
C 2.63 -0.02 -0.15
C 1.46 0.67 0.46
C -0.09 -0.78 -2.97
N 0.71 -1.56 -2.37
C 0.26 0.11 0.66
O -0.08 -1.16 0.28
C -0.93 0.74 1.35
C -2.11 0.86 0.39
C -1.32 -0.09 2.58
Cl -0.54 2.40 1.93
H 2.48 -1.10 -0.22
H 2.84 0.35 -1.16
H 3.52 0.16 0.45
H 1.59 1.69 0.79
H -0.11 -0.63 -4.04
H -0.80 -0.21 -2.37
H 0.41 -1.41 -0.53
H 1.33 -2.04 -3.02
H -1.84 1.51 -0.45
H -2.38 -0.12 0.02
H -2.96 1.30 0.91
H -2.18 0.35 3.06
H -1.55 -1.10 2.26
H -0.49 -0.13 3.28

Bond lengths, start to saddle to product (Å; atoms in order): C2–C3 1.55, 2.36, 4.03; N4–H17 1.01, 1.22, 1.87; O6–H17 2.35, 1.26, 0.98


C=C(OCO)C(O)CC → C=O.CCC(O)C(C)=O (loss of formaldehyde)

21
reactant, positions in Å
C -1.43 -1.49 0.01
C -0.37 -0.71 0.25
O 0.87 -1.12 0.61
C 1.03 -2.50 0.88
O 0.44 -2.89 2.08
C -0.40 0.80 0.15
O -1.69 1.29 -0.14
C 0.63 1.30 -0.87
C 0.74 2.82 -0.88
H -2.37 -1.03 -0.24
H -1.40 -2.57 0.06
H 0.65 -3.07 0.03
H 2.09 -2.65 0.99
H -0.51 -2.75 2.01
H -0.14 1.20 1.13
H -1.87 1.12 -1.06
H 0.33 0.93 -1.86
H 1.59 0.85 -0.64
H 1.45 3.15 -1.63
H 1.07 3.18 0.09
H -0.22 3.28 -1.10

21
transition state, 35.1 kcal/mol above the reactant
C -1.51 -1.46 0.67
C -0.50 -0.78 -0.02
O 0.50 -1.40 -0.51
C 0.95 -2.79 0.46
O 0.50 -2.63 1.65
C -0.47 0.74 -0.04
O -1.60 1.21 -0.75
C 0.83 1.32 -0.56
C 0.87 2.83 -0.46
H -2.30 -0.86 1.09
H -1.82 -2.42 0.27
H 0.50 -3.55 -0.18
H 2.02 -2.63 0.31
H -0.62 -2.03 1.48
H -0.63 1.08 0.99
H -1.50 0.96 -1.68
H 0.97 0.99 -1.59
H 1.65 0.88 0.01
H 1.80 3.23 -0.85
H 0.77 3.15 0.58
H 0.05 3.28 -1.02

21
product, 0.7 kcal/mol relative to the reactant
C -1.63 -1.42 0.55
C -0.53 -0.74 -0.20
O 0.28 -1.34 -0.88
C 1.34 -3.27 0.84
O 0.91 -2.98 1.93
C -0.48 0.79 -0.07
O -1.64 1.31 -0.71
C 0.81 1.38 -0.61
C 0.87 2.89 -0.40
H -2.54 -0.83 0.53
H -1.81 -2.41 0.14
H 0.85 -4.01 0.20
H 2.25 -2.80 0.44
H -1.31 -1.53 1.59
H -0.60 1.05 0.98
H -1.51 1.20 -1.66
H 0.89 1.13 -1.67
H 1.65 0.89 -0.11
H 1.80 3.30 -0.81
H 0.84 3.14 0.66
H 0.03 3.39 -0.88

Changing bonds at start, saddle and product (Å; atoms numbered as listed): O3–C4 1.41, 1.75, 2.79; O5–H14 0.96, 1.28, 2.68; C1–H14 2.53, 1.34, 1.09